Calculated relative energies of isomers, kcal/mol (gas phase, no zero-point energy; best shapes found; machine-learned potential, ±0.6 kcal/mol)

| isomer | energy |
|---|---|
| C=CC(=O)OCC(N)=O | 0 |
| C=CC1(O)NC(=O)CO1 | 10 |
| C=CC(=O)NC(=O)CO | 10 |
| C=CC(=O)OCC(=N)O | 12 |
| N=C1COC(=O)CCO1 | 17 |
| C=CC1(O)OCC(=N)O1 | 24 |
| C=C=C(O)OCC(N)=O | 45 |
| C=C=C1OCC(N)(O)O1 | 52 |

---

| isomer | energy |
|---|---|
| C#C[C@H]1OC(=O)[C@H]1C | 0 |
| C=C=COC(=O)C=C | 4 |
| C#CCOC(=O)C=C | 4 |
| C#CCOC(O)=C=C | 49 |
| C1=C2COC(=CC1)O2 | 57 |

---

| isomer | energy |
|---|---|
| O=C1CCC(=O)OC1 | 0 |
| CC1OC=COC1=O | 18 |
| C=CC(=O)OCC=O | 19 |
| O=C1CCOC=CO1 | 23 |
| C=CC1(O)OC=CO1 | 37 |
| C=C=C1OCC(O)O1 | 56 |
| C=C=C(O)OCC=O | 63 |
| C1=C2OCC(OC1)O2 | 70 |

---

| isomer | energy |
|---|---|
| C/C=C(C)/C(CC)=N/C | 0 |
| C/C=C(C)\C(CC)=N\C | 3 |
| C=C/C(C)=C(/CC)NC | 6 |
| C=CC(C)/C(CC)=N/C | 6 |
| CCC1=C(C)C(C)N1C | 13 |
| C/C=C1/[C-](C)C(C)[NH+]1C | 63 |